Calculated relative energies of isomers, kJ/mol (electronic energies, gas phase; best shapes found)

CC1=CCC(C(=O)Cl)=C1  0
CC1=C(Cl)CC(C=O)=C1  49 ± 3
CC1=CC(=C=O)CC1Cl  68 ± 3
O=C=C1C[C@@H](Cl)[C@H]2C[C@@H]12  123 ± 3
C[C@@]12C=C(C=O)[C@@H]1[C@@H]2Cl  254 ± 3

---

CC(=O)C(O)Cc1ccncc1  0
CC(=O)[C@@]1(O)C[C@@]12C=CN=CC2  159 ± 4
C[C@@]12O[C@H]3C=C(C[C@H]1O)[C@@H]2C=N3  182 ± 4

---

O=CC1=CNCCN1  0
OCC1=NCCN=C1  44 ± 2
OCC1=CN=CCN1  57 ± 2
O/C=C1\C=NCCN1  66 ± 2
C=NC/C(=C\O)N=C  140 ± 2

---

C=N/C(CC)=C(/C)C=N  0
C=N/C(CC)=C(\C)C=N  1 ± 3
C=NC1(CC)NC=C1C  69 ± 3
C=N[C@@]1(CC)N2C[C@@]21C  128 ± 3
CC[C@@]12N=C[C@]1(C)N2C  157 ± 3

---

CC(O)NNC=O  0
CC(NN)OC=O  19 ± 2
C[C@@H]1NN[C@@H](O)O1  26 ± 2

---

BNCCS(C)(=O)=O  0
CS(=O)(=O)CC1[BH2-][NH2+]1  91 ± 2
[BH3-]/[NH+]=C/CS(C)(=O)=O  139 ± 2
[BH3-]/[NH+]=C/CS(=C)(=O)O  332 ± 3
[BH3-][N+]1=CCS1(C)(=O)O  345 ± 3

---

Cc1ccoc1F  0
CC1=C[C@@H]2O[C@]12F  250 ± 2
CC1=C(F)[C@H]2O[C@@H]12  252 ± 2

---

CCC/C(C)=C(/C)C(C)=N  0
CCC[C@@]1(C)CC(=N)[C@@H]1C  12 ± 3
C=C(N)/C(C)=C(/C)CCC  13 ± 3

---

CCCC1(C)OC=CCO1  0
CC/C=C(/C)OC/C=C\O  68 ± 2
CC/C=C(/C)O/C=C\CO  93 ± 2

---

C=CC(=N)CF  0
FCC1=CCN1  87 ± 2
C[C@@H]1C(=N)[C@H]1F  108 ± 2
C[C@@H]1C(=N)[C@@H]1F  108 ± 2